Isomers, calculated energies in kcal/mol (gas phase, electronic energies; best shapes found; machine-learned potential, ±0.7 kcal/mol)

CCC1=C(C)CCOC1S  0
CC[C@]12S[C@H]1OCC[C@@H]2C  1
CC/C(=C/S)C(C)CC=O  5
CC/C(C=S)=C(\C)CCO  10
C=C/C(C)=C(/CC)C(O)S  15

CN1CCC1C(=O)O  0
C=NCCC=C(O)O  11
CN1CCC1=C(O)O  31

C[C@H]1[C@H]2CN(C)[C@@H]1CSC2=N  0
CSC(=N)C1CN(C)C=C1C  10
C/N=C/C(C)=C(\C)C(=N)SC  17
CSC1=N[C@]2(C)CN(C)C[C@H]12  19

CC(O)CC(C)(C)Br  0
CC[C@H](Br)C[C@@H](C)O  1
C[C@H](CBr)C[C@@H](C)O  2